Easiest reactions found, calculated (gas phase, no zero-point energy; products apart; closed-shell steps only)

From C/C=C(/C)C(=C=O)[SiH2]O
1. C=C/C(C)=C(\C=O)[SiH2]O; reaction energy 7 ± 1 kcal/mol   barrier 37 ± 1 kcal/mol  ([1,5] hydrogen shift)
2. C=C/C(C)=C/[SiH2]O.[C-]#[O+]; reaction energy 10 ± 1 kcal/mol   barrier 70 ± 1 kcal/mol  (loss of carbon monoxide)
3. CC1=C([SiH2]O)C(=O)CC1; reaction energy -23 ± 1 kcal/mol   barrier 75 ± 1 kcal/mol


From C=CCC(=O)NCc1ccc(Cl)cc1
1. C=CC.O=C=NCc1ccc(Cl)cc1; reaction energy 19 ± 1 kcal/mol   barrier 58 ± 1 kcal/mol  (loss of propene)
2. C=CCC(=O)N=C.Clc1ccccc1; reaction energy 35 ± 1 kcal/mol   barrier 100 ± 2 kcal/mol


From O=C(Cc1ccc(Cl)cc1)NCOC(F)(F)F
1. C=NC(=O)Cc1ccc(Cl)cc1.OC(F)(F)F; reaction energy 26 ± 1 kcal/mol   barrier 44 ± 1 kcal/mol
2. Cc1ccc(Cl)cc1.O=C=NCOC(F)(F)F; reaction energy 21 ± 1 kcal/mol   barrier 89 ± 1 kcal/mol


From C=N[C@@]1(C)CC(=C)[C@H]1OCC
1. C=C1CCN=C(C)C1OCC; reaction energy -29 ± 1 kcal/mol   barrier 38 ± 1 kcal/mol  ([3,3] sigmatropic shift)
2. CCO/C=C1\CCN=C(C)C1; reaction energy -32 ± 1 kcal/mol   barrier 53 ± 1 kcal/mol  ([3,3] sigmatropic shift)


From CC(=O)OCC(=O)NCCl
1. C=NC(=O)COC(C)=O.Cl; reaction energy 27 ± 1 kcal/mol   barrier 44 ± 1 kcal/mol  (loss of hydrogen chloride)
2. CC1(O)OC/C(=N/CCl)O1; reaction energy 23 ± 1 kcal/mol   barrier 58 ± 1 kcal/mol
3. C=C1OCC(O)(NCCl)O1; reaction energy 34 ± 1 kcal/mol   barrier 61 ± 1 kcal/mol
4. CC(=O)N(CCl)C(=O)CO; reaction energy 8 ± 1 kcal/mol   barrier 65 ± 1 kcal/mol
5. CC(=O)O/C=C(/O)NCCl; reaction energy 25 ± 1 kcal/mol   barrier 67 ± 1 kcal/mol  ([1,3] hydrogen shift)
6. COC(C)=O.O=C=NCCl; reaction energy 21 ± 1 kcal/mol   barrier 91 ± 1 kcal/mol


From CS(=O)(=O)c1cc(=O)[nH]c(=O)[nH]1
1. C=S(=O)(O)c1cc(=O)[nH]c(=O)[nH]1; reaction energy 47 ± 1 kcal/mol   barrier 64 ± 1 kcal/mol  ([1,3] hydrogen shift)
2. CS(=O)(=O)C1=CC(=O)[NH2+]C([O-])=N1; reaction energy 43 ± 1 kcal/mol   barrier 83 ± 1 kcal/mol  (hydrogen shift)
3. CS(=O)(=O)C1=NC(=O)NC(=O)C1; reaction energy 14 ± 1 kcal/mol   barrier 86 ± 1 kcal/mol


From CC1NNCS1
1. C/C=N/NCS; reaction energy 8 ± 1 kcal/mol   barrier 44 ± 1 kcal/mol
2. C/C=N\NCS; reaction energy 8 ± 1 kcal/mol   barrier 46 ± 1 kcal/mol
3. C=NNC(C)S; reaction energy 9 ± 1 kcal/mol   barrier 52 ± 1 kcal/mol
4. C=CNNCS; reaction energy 18 ± 1 kcal/mol   barrier 61 ± 1 kcal/mol
5. C=CSCNN; reaction energy 19 ± 1 kcal/mol   barrier 72 ± 1 kcal/mol


From CP(C)(=O)CC(=O)NC[N+](=O)[O-]
1. C[P+](C)(O)C/C([O-])=N/C[N+](=O)[O-]; reaction energy 28 ± 1 kcal/mol   barrier 43 ± 1 kcal/mol
2. CP(C)(=O)CC(=O)N/C=[N+](\[O-])O; reaction energy 15 ± 1 kcal/mol   barrier 68 ± 1 kcal/mol  ([1,3] hydrogen shift)
3. C=C([O-])NC[N+](=O)OP(C)(C)=O; reaction energy 51 ± 2 kcal/mol   barrier 93 ± 2 kcal/mol  ([1,6] shift of a group)